Lowest calculated barriers found (electronic energies, gas phase; reactants and products apart; closed-shell steps only; machine-learned potential)

{
 "reactant": "CC1=NN(CP)C(S)N1",
 "reactions_kj_mol": [
  {
   "product": "Cc1ncn(CP)n1.S",
   "barrier": 70,
   "reaction_energy": -49,
   "error": 3,
   "type": "loss of hydrogen sulfide"
  },
  {
   "product": "CC1=NN(CP)C([S-])[NH2+]1",
   "barrier": 159,
   "reaction_energy": 125,
   "error": 3,
   "type": "[1,3] hydrogen shift"
  },
  {
   "product": "CC1=[NH+]C([S-])N(CP)N1",
   "barrier": 167,
   "reaction_energy": 97,
   "error": 3,
   "type": "[1,4] hydrogen shift"
  },
  {
   "product": "C[C@H]1N=[N+](CP)[C@H]([S-])N1",
   "barrier": 177,
   "reaction_energy": 126,
   "error": 3,
   "type": "[1,4] hydrogen shift"
  },
  {
   "product": "CC1=N[NH+](CP)C(S)[N-]1",
   "barrier": 235,
   "reaction_energy": 83,
   "error": 3,
   "type": "hydrogen shift"
  }
 ]
}

---

{
 "reactant": "C=C(O)/C(C)=C(\\F)CCN",
 "reactions_kj_mol": [
  {
   "product": "C=C(O)C(C)C(=C)F.C=N",
   "barrier": 227,
   "reaction_energy": 105,
   "error": 3
  },
  {
   "product": "CC(=O)/C(C)=C(\\F)CCN",
   "barrier": 247,
   "reaction_energy": -51,
   "error": 3,
   "type": "[1,3] hydrogen shift"
  },
  {
   "product": "C=C/C(F)=C(\\C)C(=C)O.N",
   "barrier": 285,
   "reaction_energy": 51,
   "error": 3,
   "type": "loss of ammonia"
  },
  {
   "product": "C=C(O)[C@H](C)[C@@]1(F)C[C@@H]1N",
   "barrier": 320,
   "reaction_energy": 44,
   "error": 9
  },
  {
   "product": "C=C=C(C)/C(F)=C/CN.O",
   "barrier": 390,
   "reaction_energy": 116,
   "error": 3,
   "type": "loss of water"
  }
 ]
}

---

{
 "reactant": "F[C@H]1CCNN2C[C@]12F",
 "reactions_kj_mol": [
  {
   "product": "FCC1=NNCCC1F",
   "barrier": 195,
   "reaction_energy": -106,
   "error": 9
  },
  {
   "product": "F.FC12C=CCNN1C2",
   "barrier": 298,
   "reaction_energy": 50,
   "error": 3,
   "type": "loss of hydrogen fluoride"
  },
  {
   "product": "C[C@@]1(F)N=NCC[C@@H]1F",
   "barrier": 300,
   "reaction_energy": -78,
   "error": 9
  },
  {
   "product": "N=CC[C@H](F)[C@@]1(F)CN1",
   "barrier": 367,
   "reaction_energy": -67,
   "error": 3
  }
 ]
}

---

{
 "reactant": "C/C=C(\\N)C(C)(C)CC",
 "reactions_kj_mol": [
  {
   "product": "CCC(=N)C(C)(C)CC",
   "barrier": 272,
   "reaction_energy": -17,
   "error": 3,
   "type": "[1,3] hydrogen shift"
  },
  {
   "product": "CCC(C)(C)/C=C(/C)N",
   "barrier": 575,
   "reaction_energy": -2,
   "error": 3
  }
 ]
}

---

{
 "reactant": "O=C/C=C1\\OC(Cl)S1",
 "reactions_kj_mol": [
  {
   "product": "O=CC=C=S.O=CCl",
   "barrier": 155,
   "reaction_energy": 19,
   "error": 2,
   "type": "retro-[2+2] cycloaddition"
  }
 ]
}

---

{
 "reactant": "NC(CCO)N=C=C=O",
 "reactions_kj_mol": [
  {
   "product": "N#CC=O.N=CCCO",
   "barrier": 76,
   "reaction_energy": -68,
   "error": 3
  },
  {
   "product": "C=CO.N/C=N/C=C=O",
   "barrier": 159,
   "reaction_energy": -28,
   "error": 9
  },
  {
   "product": "NC1CCOC(=O)C=N1",
   "barrier": 210,
   "reaction_energy": -201,
   "error": 3
  }
 ]
}

---

{
 "reactant": "CC(N)(P)C=O.SP1C=CCC1",
 "reactions_kj_mol": [
  {
   "product": "C[C@](P)(C=O)N[C@@H]1CCCP1S",
   "barrier": 263,
   "reaction_energy": -49,
   "error": 4,
   "type": "addition"
  }
 ]
}

---

{
 "reactant": "CCC(O)(Cl)NC(N)=C(C)C",
 "reactions_kj_mol": [
  {
   "product": "CC(C)C(=N)N.CCC(=O)Cl",
   "barrier": 126,
   "reaction_energy": -1,
   "error": 3
  },
  {
   "product": "CC/C(O)=N\\C(N)=C(C)C.Cl",
   "barrier": 172,
   "reaction_energy": 39,
   "error": 3,
   "type": "loss of hydrogen chloride"
  },
  {
   "product": "CCC(O)(Cl)[NH2+]C([NH-])=C(C)C",
   "barrier": 267,
   "reaction_energy": 221,
   "error": 3,
   "type": "[1,3] hydrogen shift"
  },
  {
   "product": "CCC(O)(Cl)/N=C(\\N)C(C)C",
   "barrier": 270,
   "reaction_energy": -35,
   "error": 3,
   "type": "[1,3] hydrogen shift"
  },
  {
   "product": "CC.CC(C)=C(N)NC(=O)Cl",
   "barrier": 371,
   "reaction_energy": 9,
   "error": 3,
   "type": "loss of ethane"
  }
 ]
}